Isomers, calculated energies in kcal/mol (gas phase, electronic energies; best shapes found; ±0.7 kcal/mol)

[O-][n+]1ccco1  0.0
O=[N+]([O-])C1C=C1  37.3
O=NOC1C=C1  41.2

O=C1C[C@@]2(c3cccs3)C[C@@H]12  0.0
CC(=O)C1C=C1c1cccs1  14.6
C/C(O)=C1C=C\1c1cccs1  36.7
C[C@@]12O[C@@H]3C=CSC3=C3[C@@H]1[C@H]32  80.0

NC(=O)C1=CC1c1ccncc1  0.0
N=C(O)C1=CC1c1ccncc1  11.0
NC1=C2[C@@H]3[C@H]2[C@@]32C=CN=C[C@@H]2O1  77.1

CC[C@@]12CC=C=CC(=O)[C@H]1C2  0.0
C#CCCC1(CC)CC1=C=O  7.4
C#CC/C=C(\CC)CC#CO  25.8

CC1CC=NC1=O  0.0
CC1=CCN=C1O  1.5
CC1C=CN=C1O  6.6
C=C1CCN=C1O  6.8
CC1=C(O)N=CC1  10.2
CC1=C([O-])[NH+]=CC1  28.9

C=C1N[C@@H]2C[C@]2(C(C)=O)O1  0.0
CC1=N[C@@H]2/C(=C(/C)O)[C@@H]2O1  6.3
CC(=O)NC1C=C1C(C)=O  6.6
CC(=O)C1=CC1/N=C(\C)O  18.2
CC(=N)OC1(C(C)=O)C=C1  20.5
CC(=N)OC1C=C1C(C)=O  21.7